Loss of hydrogen, calculated (electronic energies, gas phase; products apart; closed-shell steps only; ±0.02 eV)

(barrier, reaction energy; eV)
C=C(N)OC(F)[SiH3]>>C=C1N[SiH2]C(F)O1.[H][H]  2.36  -0.06
CCOCBO>>OB1CCOC1.[H][H]  2.37  0.66
C/C(S)=C(\Cl)CBr>>CC(=S)/C(Cl)=C\Br.[H][H]  2.79  1.80
O[C@H](Cl)[SiH2][C@H](O)CF>>O[C@H](Cl)[Si@H]1O[C@@H]1CF.[H][H]  2.84  1.15
NC(S)CCF>>NC(=S)CCF.[H][H]  3.22  0.65
NC#CCCCl>>N=C=C=CCCl.[H][H]  3.87  1.68